Calculated relative energies of isomers, kJ/mol (electronic energies, gas phase; best shapes found; ±2 kJ/mol)

isomer,energy
FPNC(=S)C=S,0
FC(=S)C(=S)NP,104
FC1(S)PNC1=S,115
N=C(SP)C(F)=S,122
F/C([S-])=C(\S)[NH+]=P,156
FC(=S)/C(S)=N\P,158

isomer,energy
CC1=C(C)C[Si](C)(F)CC1,0
CC1=C(C)[C@H](F)[Si@H](C)CC1,250
C=C/C(C)=C(/C)C(F)[SiH2]C,354